Computed reactions, easiest found (electronic energies, gas phase; reactants and products apart; closed-shell steps only)

Reactions of C=N[C@@](C)(N)[C@H](C)S
* C[C@@H]1SCN[C@@]1(C)N, activation energy 128 ± 2 kJ/mol, ΔE -66 ± 2 kJ/mol
* CC(S)C1(C)NCN1, activation energy 237 ± 2 kJ/mol, ΔE +47 ± 2 kJ/mol
* C=NC(C)([NH3+])[C-](C)S, activation energy 308 ± 2 kJ/mol, ΔE +258 ± 2 kJ/mol

Reactions of C=CCC#CS.CC1(O)C=C1Cl
* C=CCC(=C=S)[C@@H]1[C@@H](Cl)[C@@]1(C)O, activation energy 59 ± 4 kJ/mol, ΔE -249 ± 4 kJ/mol
* C=CCC(=C=S)[C@@]1(Cl)C[C@@]1(C)O, activation energy 67 ± 4 kJ/mol, ΔE -257 ± 4 kJ/mol
* C=CC=C=C(S)[C@@H]1[C@@H](Cl)[C@]1(C)O, activation energy 103 ± 4 kJ/mol, ΔE -218 ± 4 kJ/mol
* CC1(OCCCC#CS)C=C1Cl, activation energy 238 ± 4 kJ/mol, ΔE -63 ± 4 kJ/mol

Reactions of C=N/N=C1/CCON1
* C=[N+]=NC(=N)CC[O-], activation energy 186 ± 9 kJ/mol, ΔE +177 ± 9 kJ/mol
* C=C1N=NCN1.C=O, activation energy 216 ± 2 kJ/mol, ΔE -41 ± 2 kJ/mol
* C=NNC1=CCON1, activation energy 314 ± 2 kJ/mol, ΔE +61 ± 2 kJ/mol

Reactions of BC1COC1
* B1CCOC1, activation energy 117 ± 2 kJ/mol, ΔE -121 ± 1 kJ/mol
* BOCC=C, activation energy 152 ± 2 kJ/mol, ΔE -193 ± 2 kJ/mol
* BC(=C)CO, activation energy 262 ± 1 kJ/mol, ΔE -67 ± 2 kJ/mol

Reactions of C1=NC2ON2C1.CN1C=CNC1
* CN1CNCC1OC1N=CC=N1, activation energy 126 ± 4 kJ/mol, ΔE -263 ± 4 kJ/mol

Reactions of C=C(C)[Si](C)(O)OC
* C=CC.CO[Si](C)=O, activation energy 254 ± 2 kJ/mol, ΔE +161 ± 2 kJ/mol
* CO[Si]1(C)OC1(C)C, activation energy 281 ± 2 kJ/mol, ΔE +116 ± 2 kJ/mol
* C=O.CC(C)=[Si](C)O, activation energy 326 ± 2 kJ/mol, ΔE +323 ± 2 kJ/mol
* C[C@@H]1CCO[Si@]1(C)O, activation energy 415 ± 2 kJ/mol, ΔE -63 ± 2 kJ/mol

Reactions of C=C1N[C@@H](C)C(=O)[C@H]1C
* C=C1[NH2+]C(C)C([O-])=C1C, activation energy 262 ± 3 kJ/mol, ΔE +115 ± 3 kJ/mol
* CC1=N[C@@H](C)C(=O)[C@H]1C, activation energy 265 ± 3 kJ/mol, ΔE -33 ± 3 kJ/mol
* C=CC(=O)C(C)C(C)=N, activation energy 270 ± 3 kJ/mol, ΔE +44 ± 3 kJ/mol

Reactions of O=C(CO)C[S-]
* C=C([O-])C[OH+][S-], activation energy 367 ± 9 kJ/mol, ΔE +265 ± 2 kJ/mol